Lowest calculated barriers found (gas phase, no zero-point energy; reactants and products apart; machine-learned potential, ±3 kJ/mol)

C1=C[C@H]([C@H]2CO2)CC1.F
* OC[C@@H](F)[C@H]1C=CCC1, barrier 160 kJ/mol; reaction energy -109 kJ/mol
* F[C@H]1CC[C@@H]([C@H]2CO2)C1, barrier 183 kJ/mol; reaction energy -59 kJ/mol
* F[C@@H]1CCC[C@H]1[C@H]1CO1, barrier 193 kJ/mol; reaction energy -58 kJ/mol
* F[C@@H]1CC[C@@H]([C@H]2CO2)C1, barrier 200 kJ/mol; reaction energy -58 kJ/mol

Cc1ccc(C2C=CCC2)cc1.F
* Cc1ccc([C@H]2CCC[C@@H]2F)cc1, barrier 204 kJ/mol; reaction energy -55 kJ/mol
* CC1=CC[C@](F)([C@@H]2C=CCC2)C=C1, barrier 241 kJ/mol; reaction energy 77 kJ/mol
* C[C@]1(F)C=CC([C@H]2C=CCC2)=CC1, barrier 248 kJ/mol; reaction energy 74 kJ/mol
* CC1=C[C@H](F)[C@@H]([C@H]2C=CCC2)C=C1, barrier 254 kJ/mol; reaction energy 92 kJ/mol

F.Fc1ccc(C2C=CCC2)cc1
* Fc1ccc([C@H]2CC[C@@H](F)C2)cc1, barrier 182 kJ/mol; reaction energy -58 kJ/mol
* Fc1ccc([C@H]2CCC[C@H]2F)cc1, barrier 184 kJ/mol; reaction energy -54 kJ/mol
* Fc1ccc([C@H]2CC[C@H](F)C2)cc1, barrier 203 kJ/mol; reaction energy -56 kJ/mol
* Fc1ccc([C@H]2CCC[C@@H]2F)cc1, barrier 206 kJ/mol; reaction energy -53 kJ/mol
* FC1(F)C=CC(C2C=CCC2)=CC1, barrier 251 kJ/mol; reaction energy 47 kJ/mol
* F[C@H]1C=CC([C@H]2C=CCC2)=C[C@@H]1F, barrier 289 kJ/mol; reaction energy 93 kJ/mol

F.NCC1C=CCC1
* NC[C@H]1CCC[C@H]1F, barrier 175 kJ/mol; reaction energy -56 kJ/mol
* NC[C@H]1CCC[C@@H]1F, barrier 184 kJ/mol; reaction energy -56 kJ/mol
* CCC(/C=C\F)CN, barrier 392 kJ/mol; reaction energy 21 kJ/mol
* NCCCC/C=C\F, barrier 398 kJ/mol; reaction energy 25 kJ/mol

C1=C[C@H]([C@H]2CO2)CC1.S
* S[C@H]1CCC[C@H]1[C@H]1CO1, barrier 184 kJ/mol; reaction energy -76 kJ/mol
* S[C@H]1CC[C@@H]([C@H]2CO2)C1, barrier 187 kJ/mol; reaction energy -80 kJ/mol
* S[C@@H]1CCC[C@H]1[C@H]1CO1, barrier 194 kJ/mol; reaction energy -83 kJ/mol
* S[C@@H]1CC[C@@H]([C@H]2CO2)C1, barrier 200 kJ/mol; reaction energy -82 kJ/mol

CS(=O)(=O)C1C=CCC1.S
* CS(=O)(=O)[C@H]1CC[C@H](S)C1, barrier 191 kJ/mol; reaction energy -83 kJ/mol
* CS(=O)(=O)[C@H]1CCC[C@@H]1S, barrier 197 kJ/mol; reaction energy -81 kJ/mol
* CS(=O)C1C=CCC1.OS, barrier 315 kJ/mol; reaction energy 124 kJ/mol

C1=CC(c2ccccc2)CC1.S
* S[C@H]1CC[C@H](c2ccccc2)C1, barrier 201 kJ/mol; reaction energy -79 kJ/mol
* S[C@H]1CCC[C@@H]1c1ccccc1, barrier 203 kJ/mol; reaction energy -85 kJ/mol

C1=CC(C2CC2)CC1.S
* S[C@H]1CC[C@H](C2CC2)C1, barrier 186 kJ/mol; reaction energy -80 kJ/mol
* S[C@H]1CC[C@@H](C2CC2)C1, barrier 189 kJ/mol; reaction energy -80 kJ/mol
* S[C@H]1CCC[C@H]1C1CC1, barrier 198 kJ/mol; reaction energy -79 kJ/mol
* S[C@H]1CCC[C@@H]1C1CC1, barrier 199 kJ/mol; reaction energy -80 kJ/mol

C#CC1C=CCC1.S
* C#C[C@H]1CC[C@H](S)C1, barrier 186 kJ/mol; reaction energy -82 kJ/mol
* C#C[C@H]1CCC[C@@H]1S, barrier 206 kJ/mol; reaction energy -86 kJ/mol
* C=C(S)C1C=CCC1, barrier 252 kJ/mol; reaction energy -149 kJ/mol

Fc1ccc(C2C=CCC2)cc1.S
* Fc1ccc([C@H]2CC[C@@H](S)C2)cc1, barrier 187 kJ/mol; reaction energy -80 kJ/mol
* F[C@@]1(S)C=C[C@@H]([C@H]2C=CCC2)C=C1, barrier 216 kJ/mol; reaction energy 62 kJ/mol
* FC1=CC[C@](S)([C@H]2C=CCC2)C=C1, barrier 237 kJ/mol; reaction energy 57 kJ/mol
* FC1=C[C@H](S)[C@@H]([C@H]2C=CCC2)C=C1, barrier 239 kJ/mol; reaction energy 58 kJ/mol
* F[C@]1(S)C=CC([C@H]2C=CCC2)=CC1, barrier 250 kJ/mol; reaction energy 51 kJ/mol
* F[C@H]1C=CC([C@@H]2C=CCC2)=C[C@@H]1S, barrier 264 kJ/mol; reaction energy 52 kJ/mol

C=C(C)C1C=CCC1.S
* CC(C)(S)C1C=CCC1, barrier 183 kJ/mol; reaction energy -88 kJ/mol
* C=C(C)[C@H]1CC[C@H](S)C1, barrier 190 kJ/mol; reaction energy -79 kJ/mol
* C=C(C)[C@H]1CC[C@@H](S)C1, barrier 200 kJ/mol; reaction energy -80 kJ/mol
* C=C(C)[C@H]1CCC[C@@H]1S, barrier 217 kJ/mol; reaction energy -84 kJ/mol
* C[C@H](CS)[C@H]1C=CCC1, barrier 227 kJ/mol; reaction energy -76 kJ/mol
* C[C@H](CS)[C@@H]1C=CCC1, barrier 236 kJ/mol; reaction energy -77 kJ/mol

S.[SiH3]C1C=CCC1
* [SiH3][C@H]1CCC[C@H]1S, barrier 180 kJ/mol; reaction energy -77 kJ/mol
* [SiH3][C@H]1CCC[C@@H]1S, barrier 191 kJ/mol; reaction energy -77 kJ/mol
* [SiH3][C@H]1CC[C@H](S)C1, barrier 192 kJ/mol; reaction energy -78 kJ/mol
* [SiH3][C@H]1CC[C@@H](S)C1, barrier 205 kJ/mol; reaction energy -78 kJ/mol
* C1=CCCC1.[SiH3]S, barrier 230 kJ/mol; reaction energy -59 kJ/mol